Substituent effects on [R]CN=C=O with hydrogen fluoride (addition), calculated (gas phase, electronic energies; relative to separate molecules; lowest routes found)

R = 4-methoxyphenyl: COc1ccc(CN=C=O)cc1.F → COc1ccc(C/N=C(/O)F)cc1

barrier, kcal/mol
F.O=C=NCO → OC/N=C(/O)F: 34.8 ± 0.4
CC(=O)CN=C=O.F → CC(=O)C/N=C(/O)F: 40.5 ± 0.6
CC#CCN=C=O.F → CC#CC/N=C(/O)F: 38.9 ± 0.6
F.NC(=O)CN=C=O → NC(=O)C/N=C(/O)F: 34.1 ± 0.6
F.O=C=NCCCl → O/C(F)=N/CCCl: 39.0 ± 0.5
CSCN=C=O.F → CSC/N=C(/O)F: 39.0 ± 0.5
F.O=C=NCCl → O/C(F)=N/CCl: 40.2 ± 0.4
F.O=C=NCC(=O)O → O=C(O)C/N=C(/O)F: 41.6 ± 0.6
C=CCCN=C=O.F → C=CCC/N=C(/O)F: 38.5 ± 0.6
F.O=C=NCc1ccc(C(F)(F)F)cc1 → O/C(F)=N/Cc1ccc(C(F)(F)F)cc1: 36.9 ± 1.1
F.O=C=NCC1CC1 → O/C(F)=N/CC1CC1: 38.0 ± 0.6
F.O=C=NCF → O/C(F)=N/CF: 40.2 ± 0.4
CC(=O)OCN=C=O.F → CC(=O)OC/N=C(/O)F: 38.9 ± 0.6
CC(C)CN=C=O.F → CC(C)C/N=C(/O)F: 37.4 ± 0.6
CS(=O)CN=C=O.F → CS(=O)C/N=C(/O)F: 41.2 ± 0.6
COc1ccc(CN=C=O)cc1.F → COc1ccc(C/N=C(/O)F)cc1: 38.7 ± 0.9
COCN=C=O.F → COC/N=C(/O)F: 39.1 ± 0.5
C=CCN=C=O.F → C=CC/N=C(/O)F: 38.1 ± 0.5
C=C(C)CN=C=O.F → C=C(C)C/N=C(/O)F: 37.7 ± 0.6
F.O=C=NC[SiH3] → O/C(F)=N/C[SiH3]: 36.3 ± 0.4
COC(=O)CN=C=O.F → COC(=O)C/N=C(/O)F: 42.0 ± 0.6
CS(=O)(=O)CN=C=O.F → CS(=O)(=O)C/N=C(/O)F: 39.8 ± 0.6
CN=C=O.F → C/N=C(/O)F: 37.3 ± 0.3